Easiest reactions found, calculated (gas phase, no zero-point energy; reactants and products apart; closed-shell steps only; ±0.7 kcal/mol)

**CC(C)(N)CS.CSC(=O)CS**
→ CSC(O)(CS)SCC(C)(C)N: reaction energy -6.5 kcal/mol   activation energy 38.9 kcal/mol

**CC(Cl)C1=CC1.O=C1N=CC=N1**
→ C/C(Cl)=C1\C[C@H]1[C@H]1C=NC(=O)N1: reaction energy -55.1 kcal/mol   activation energy 17.7 kcal/mol
→ C[C@H](Cl)C1([C@H](C#N)N=C=O)CC1: reaction energy -66.2 kcal/mol   activation energy 39.1 kcal/mol

**C[C@H]1C[C@@H](CCl)PC1=O**
→ C[C@H]1C[C@@H](CCl)P=C1O: reaction energy 4.8 kcal/mol   activation energy 57.9 kcal/mol
→ C=C1CC(C)C(=O)P1.Cl: reaction energy 17.8 kcal/mol   activation energy 62.0 kcal/mol
→ CC(C/C=C/Cl)C(O)=P: reaction energy 28.8 kcal/mol   activation energy 70.2 kcal/mol
→ CCCC(CCl)P=C=O: reaction energy 10.9 kcal/mol   activation energy 74.1 kcal/mol
→ CC1=C(O)PC(CCl)C1: reaction energy 8.8 kcal/mol   activation energy 77.1 kcal/mol
→ CC(C=O)CC(=P)CCl: reaction energy 24.2 kcal/mol   activation energy 81.5 kcal/mol

**CCCC(OCC)C(=N)F**
→ CCCC(C#N)OCC.F: reaction energy 4.7 kcal/mol   activation energy 55.9 kcal/mol
→ CCCC(=C=N)OCC.F: reaction energy 33.3 kcal/mol   activation energy 66.4 kcal/mol
→ C=C.CCCC(O)C(=N)F: reaction energy 17.3 kcal/mol   activation energy 75.6 kcal/mol
→ CCCC(/C=N\F)OCC: reaction energy 47.6 kcal/mol   activation energy 109.7 kcal/mol